Computed activation energies (gas phase, no zero-point energy; relative to separate molecules; closed-shell steps only; from a machine-learned potential)

F.FC(F)C1=CC1

| product | barrier (kJ/mol) | kind |
|---|---|---|
| FC(F)[C@H]1C[C@@H]1F | 181 ± 2 | addition |
| FC(F)C1(F)CC1 | 181 ± 2 | addition |

C[C@H]1CO[C@H]2[C@@H]1[C@@]2(C)F

| product | barrier (kJ/mol) | kind |
|---|---|---|
| C=C1[C@@H]2[C@@H](C)CO[C@H]12.F | 296 ± 3 | loss of hydrogen fluoride |
| C=C(F)[C@H]1COC[C@@H]1C | 300 ± 3 |  |
| C=C(C)[C@@H]1[C@H](O)[C@]1(C)F | 355 ± 3 |  |

CSC1=CC1.NO

| product | barrier (kJ/mol) | kind |
|---|---|---|
| CS[C@H]1C[C@@H]1NO | 192 ± 9 | addition |

O[C@H]1C=C[C@H](Br)C1

| product | barrier (kJ/mol) | kind |
|---|---|---|
| Br.OC1=CC=CC1 | 157 ± 2 | loss of hydrogen bromide |
| BrC1=CC=CC1.O | 275 ± 2 | loss of water |
| BrC1C=CC=C1.O | 277 ± 2 | loss of water |
| Br[C@@H]1C[C@H]2O[C@H]2C1 | 300 ± 2 |  |
| C=CC(Br)CC=O | 321 ± 9 |  |